Calculated start, saddle point and product (gas phase, no zero-point energy; ±2 kJ/mol)

FCC1=NCOC1 → FCc1cocn1.[H][H] (loss of hydrogen)

Start (Å)
F -0.16 -2.60 0.10
C 0.73 -1.65 0.59
C 0.23 -0.29 0.25
N 0.69 0.76 0.79
C 0.03 1.89 0.17
O -0.96 1.39 -0.72
C -0.83 -0.02 -0.79
H 0.81 -1.78 1.67
H 1.70 -1.83 0.13
H 0.76 2.49 -0.38
H -0.45 2.51 0.93
H -0.51 -0.35 -1.78
H -1.77 -0.50 -0.55

Saddle point (Å), 228 kJ/mol above the start
F -0.20 -2.63 0.13
C 0.63 -1.67 0.68
C 0.07 -0.32 0.40
N 0.57 0.78 0.91
C -0.07 1.77 0.22
O -1.26 1.32 -0.29
C -0.89 0.03 -0.59
H 0.69 -1.83 1.75
H 1.62 -1.78 0.24
H 0.57 1.49 -1.06
H -0.06 2.80 0.55
H 0.22 0.63 -1.45
H -1.62 -0.59 -1.07

Product (Å), +53 kJ/mol from the start
F -0.20 -2.67 0.15
C 0.54 -1.68 0.77
C -0.07 -0.36 0.49
N 0.49 0.81 1.00
C -0.28 1.74 0.55
O -1.30 1.32 -0.22
C -1.15 -0.04 -0.25
H 0.56 -1.88 1.84
H 1.56 -1.73 0.38
H 1.31 1.44 -2.00
H -0.20 2.80 0.71
H 0.88 0.86 -2.18
H -1.87 -0.61 -0.82

Bond lengths, start to saddle to product (Å; atoms in order): C5–H10 1.09, 1.46, 3.01; C7–H12 1.09, 1.53, 2.94; H10–H12 3.41, 1.01, 0.74